Loss of methanol: 6 computed examples (electronic energies, gas phase; closed-shell steps only; machine-learned potential, ±3 kJ/mol)

(barrier; kJ/mol)
CC[C@@](F)(Cl)[C@H](O)[C@H](C)OC>>C=C[C@@H](O)[C@](F)(Cl)CC.CO  302
CO[C@@]12C=C(C)CC[C@@H]1CC2>>CC1=CC2=CCC2CC1.CO  319
C=C=C(CCC)C(O)OC>>C=C=C(C=O)CCC.CO  182
CO[C@@](C)(S)[C@@](F)(S)C(C)=O>>CC(=O)C(F)(S)C(C)=S.CO  172
CCS[C@@H](S)[C@@H](C)OC>>C=CC(S)SCC.CO  302
CO[C@@H](N)[C@@]1(F)O[C@@H]1CO>>CO.N=C[C@@]1(F)O[C@@H]1CO  254